Loss of formic acid, calculated barrier and reaction energy (electronic energies, gas phase; products apart; closed-shell steps only)

(barrier, reaction energy; kcal/mol)
- C=NC(C)C(=C)C(=S)C(O)O → C=NC(C)C(C)=C=S.O=CO: 52.1 ± 0.8, 4.5 ± 0.8
- C=NC(C)C(=C)C(=S)C(O)O → C=NC(C)C(=C)C=S.O=CO: 55.8 ± 0.8, 0.8 ± 0.8
- C/C=C(\CC)OC=O → CC#CCC.O=CO: 57.1 ± 0.3, 23.6 ± 0.3
- C/C=C(/C)OC(=O)O → C=CC(C)=O.O=CO: 65.5 ± 0.4, 19.0 ± 0.3
- C=C(C)SNCC(O)O → C=C(C)SNC.O=CO: 86.0 ± 0.6, 5.6 ± 0.6